Isomers by computed energy, eV (electronic energies, gas phase; best shapes found; ±0.03 eV)

| isomer | energy |
|---|---|
| CC(=O)N(C(=O)F)C(=O)F | 0.00 |
| CC(=O)/N=C(\F)OC(=O)F | 0.85 |
| C=C(O)/N=C(\F)OC(=O)F | 1.56 |

---

| isomer | energy |
|---|---|
| C=C1CCCN1C(C)NC | 0.00 |
| C=C/C=C(/C)NC(C)NC | 0.36 |
| C=CC/C(C)=N/C(C)NC | 0.38 |
| C=CCC(=C)[N-]C(C)[NH2+]C | 1.96 |

---

| isomer | energy |
|---|---|
| CC(=O)C(=N)C#CF | 0.00 |
| C=C1ONC1=C=CF | 2.01 |
| CC1=C(C#CF)NO1 | 2.48 |

---

| isomer | energy |
|---|---|
| C=C1O[C@@H](C)[C@H](C)[C@H]1C | 0.00 |
| C=C1O[C@@H](C)CC[C@H]1C | 0.12 |
| CCOC1=CCCC1C | 0.24 |
| C=CC(C)C(=C)OCC | 1.02 |